Computed reactions, easiest found (gas phase, no zero-point energy; relative to separate molecules; products apart, ions in contact; closed-shell steps only; machine-learned potential)

NOCC1CCC=C=C1CF
  FCC1=[C-][C@H]2CC[C@@H]1CO[NH2+]2   barrier 32 ± 1 kcal/mol, ΔE = 24 ± 1 kcal/mol  (ring closure (ring of 7))
  N.O=CC1CCC=C=C1CF   barrier 58 ± 2 kcal/mol, ΔE = -34 ± 1 kcal/mol  (loss of ammonia)
  NC1=C(CF)[C@H]2CC[C@@H]1OC2   barrier 59 ± 2 kcal/mol, ΔE = -86 ± 1 kcal/mol
  [O-][NH2+]CC1CCC=C=C1CF   barrier 63 ± 2 kcal/mol, ΔE = 12 ± 1 kcal/mol  ([1,2] shift of a group)

* * *

COCO[P+](OC)(OC)OC
  C=O.CO[P+](OC)(OC)OC   barrier 67 ± 1 kcal/mol, ΔE = 13 ± 1 kcal/mol  (loss of formaldehyde)
  C=O.C=O.CO[PH+](OC)OC   barrier 83 ± 1 kcal/mol, ΔE = 49 ± 1 kcal/mol
  COC[OH+]P1(OC)(OC)CO1   barrier 93 ± 1 kcal/mol, ΔE = 62 ± 1 kcal/mol
  C=O.COCO[PH+](OC)OC   barrier 100 ± 1 kcal/mol, ΔE = 40 ± 1 kcal/mol  (loss of formaldehyde)

* * *

C[C@H](N)[C@](C)(F)C=N
  C/C(F)=C/N.CC=N   barrier 52 ± 1 kcal/mol, ΔE = 22 ± 1 kcal/mol
  C/C(N)=C(\C)C=N.F   barrier 62 ± 1 kcal/mol, ΔE = 2 ± 1 kcal/mol  (loss of hydrogen fluoride)
  C=C(C=N)C(C)N.F   barrier 62 ± 1 kcal/mol, ΔE = 14 ± 1 kcal/mol  (loss of hydrogen fluoride)
  C=CC(C)(F)C=N.N   barrier 72 ± 1 kcal/mol, ΔE = 19 ± 1 kcal/mol  (loss of ammonia)
  CC(=C=N)C(C)N.F   barrier 77 ± 1 kcal/mol, ΔE = 22 ± 1 kcal/mol  (loss of hydrogen fluoride)

* * *

C[C@H]1SN(N)C[C@H]1Cl
  C[C@@H](S)[C@H](Cl)CN=N   barrier 44 ± 2 kcal/mol, ΔE = 3 ± 1 kcal/mol
  C[C@@H]([S-])[C@H](Cl)CN=[NH2+]   barrier 47 ± 2 kcal/mol, ΔE = 32 ± 1 kcal/mol  (ring opening)
  CC1C=CN(N)S1.Cl   barrier 62 ± 1 kcal/mol, ΔE = 16 ± 1 kcal/mol  (loss of hydrogen chloride)
  C=C(Cl)C(C)S[N-][NH3+]   barrier 70 ± 1 kcal/mol, ΔE = 40 ± 1 kcal/mol

* * *

Cl/C=C1\CC2([BH2-]C2)C=[O+]1
  CBC1=CO/C(=C/Cl)C1   barrier 55 ± 1 kcal/mol, ΔE = -18 ± 1 kcal/mol
  BCC1(C=O)C/C1=C\Cl   barrier 71 ± 1 kcal/mol, ΔE = 22 ± 1 kcal/mol
  BC/C(C=O)=C/C=C/Cl   barrier 83 ± 1 kcal/mol, ΔE = 3 ± 1 kcal/mol
  Cl/C=C1\C=C2C[BH2-]C2[OH+]1   barrier 88 ± 1 kcal/mol, ΔE = 56 ± 1 kcal/mol

* * *

N#CSCC=S.NC1CBCS1
  N=C(NC1CBCS1)SCC=S   barrier 46 ± 1 kcal/mol, ΔE = -17 ± 1 kcal/mol  (addition)

* * *

CC#CCO/C=C1/C=CC=[S+]1
  C=C=CC.O=C=C1C=CC=[S+]1   barrier 36 ± 1 kcal/mol, ΔE = 15 ± 1 kcal/mol
  C=C=C(C)O/C=C1/C=CC=[S+]1   barrier 43 ± 1 kcal/mol, ΔE = 2 ± 1 kcal/mol  ([1,3] shift of a group)
  CC#C/C=[O+]/Cc1cccs1   barrier 55 ± 1 kcal/mol, ΔE = 11 ± 1 kcal/mol  ([1,3] hydrogen shift)

* * *

CN/C=C\C#CF
  C/N=C/C=C=CF   barrier 36 ± 1 kcal/mol, ΔE = -14 ± 1 kcal/mol  ([1,5] hydrogen shift)